Computed reactions and barriers (gas phase, electronic energies; products apart)

reactant: C[C@]12CC(=[N:3][C@@]1(O)F)[O:2][CH2:1]2
product: C[C@]12CC(=[O:2])[N:3]([C@@]1(O)F)[CH2:1]2
bonds: broken C1-O2; formed C1-N3
barrier: 25.7 ± 2.1 kcal/mol
reaction energy: -50.2 ± 0.7 kcal/mol

reactant: C[C@@]12COC(=[N:1][C@:2]1(F)[OH:3])C2
product: CC1([C:2](F)=[O:3])COC(=[NH:1])C1
bonds: broken N1-C2, O3-H4; formed N1-H4
barrier: 26.2 ± 0.7 kcal/mol
reaction energy: -79.7 ± 0.7 kcal/mol

reactant: C[C@@]12COC(=N[C@@:1]1([OH:2])[F:3])C2
product: CC12COC(=N[C:1]1=[O:2])C2.[FH:3]
bonds: broken C1-F3, O2-H4; formed F3-H4
barrier: 27.3 ± 0.7 kcal/mol
reaction energy: -0.8 ± 0.7 kcal/mol

reactant: C[C@]12CC(=N[C@@:3]1(O)[F:4])[O:2][CH2:1]2
product: CC1([CH2:1][F:4])CC(=[O:2])N=[C:3]1O
bonds: broken C1-O2, C3-F4; formed C1-F4
barrier: 42.0 ± 0.7 kcal/mol
reaction energy: -82.1 ± 0.7 kcal/mol

reactant: C[C@@]12COC(=N[C@:1]1(F)[OH:2])[CH2:3]2
product: CC12COC(=[CH:3]1)N=[C:1]2F.[OH2:2]
bonds: broken C1-O2, C3-H4; formed O2-H4
barrier: 64.5 ± 0.7 kcal/mol
reaction energy: 47.8 ± 2.1 kcal/mol

reactant: CC(O)(O)/C(=[N:1]/C)[O:2][CH:3](C)[SH:4]
product: CC(O)(O)C([NH:1]C)=[O:2].C[CH:3]=[S:4]
bonds: broken O2-C3, S4-H5; formed N1-H5
barrier: 38.5 ± 0.8 kcal/mol
reaction energy: -3.5 ± 0.8 kcal/mol

reactant: C/N=C(\OC(C)S)[C:1](C)([OH:2])[OH:3]
product: C/N=C(\OC(C)S)[C:1](C)=[O:2].[OH2:3]
bonds: broken C1-O3, O2-H4; formed O3-H4
barrier: 42.9 ± 0.8 kcal/mol
reaction energy: 12.6 ± 0.8 kcal/mol

reactant: C/N=C(/C(C)(O)O)[O:1][CH:2](C)[SH:3]
product: C/N=C(/C(C)(O)O)[OH:1].C[CH:2]=[S:3]
bonds: broken O1-C2, S3-H4; formed O1-H4
barrier: 46.0 ± 0.8 kcal/mol
reaction energy: 13.9 ± 0.8 kcal/mol

reactant: CC(O)(O)/C(=[N:1]/C)[O:2][CH:3](S)[CH3:4]
product: CC(O)(O)C([NH:1]C)=[O:2].S[CH:3]=[CH2:4]
bonds: broken O2-C3, C4-H5; formed N1-H5
barrier: 47.9 ± 0.8 kcal/mol
reaction energy: -0.8 ± 0.8 kcal/mol

reactant: C/N=C(\O[CH:1]([CH3:2])[SH:3])C(C)(O)O
product: C/N=C(\O[CH:1]=[CH2:2])C(C)(O)O.[SH2:3]
bonds: broken C1-S3, C2-H4; formed S3-H4
barrier: 68.4 ± 0.8 kcal/mol
reaction energy: 23.4 ± 0.8 kcal/mol

reactant: OC[CH:1]1C(O)=C[CH2:2]1
product: OC/[CH:1]=C(\O)C=[CH2:2]
bonds: broken C1-C2
barrier: 37.3 ± 0.3 kcal/mol
reaction energy: -10.2 ± 0.3 kcal/mol

reactant: OC1=[CH:4]C[CH:3]1[CH2:2][OH:1]
product: OC1=[CH:3]C[CH2:4]1.[O:1]=[CH2:2]
bonds: broken O1-H5, C2-C3; formed C4-H5
barrier: 43.7 ± 0.3 kcal/mol
reaction energy: 21.8 ± 0.3 kcal/mol

reactant: OCC1C[CH:1]=C1[OH:2]
product: OCC1C[CH2:1]C1=[O:2]
bonds: broken O2-H3; formed C1-H3
barrier: 66.1 ± 0.3 kcal/mol
reaction energy: -14.0 ± 0.3 kcal/mol

reactant: OC1=CC[CH:3]1[CH2:2][OH:1]
product: OC1=CC[C:3]1=[CH2:2].[OH2:1]
bonds: broken O1-C2, C3-H4; formed O1-H4
barrier: 74.1 ± 0.3 kcal/mol
reaction energy: 12.5 ± 0.3 kcal/mol

reactant: OC[CH:1]1CC=[C:2]1[OH:3]
product: OC[CH2:1]CC=[C:2]=[O:3]
bonds: broken C1-C2, O3-H4; formed C1-H4
barrier: 76.2 ± 0.3 kcal/mol
reaction energy: -9.8 ± 0.3 kcal/mol